Calculated reactions, lowest barriers found (gas phase, no zero-point energy; reactants and products apart; closed-shell steps only)

C=NC(F)/C=C1\CN1
  C=[N+]1CC([NH-])=CC1F   ΔE = -0.11 ± 0.03 eV, activation energy 1.52 ± 0.03 eV
  C=N/C=C/C(=N)CF   ΔE = -1.18 ± 0.02 eV, activation energy 2.65 ± 0.02 eV
  C=N.F/C=C/C1=NC1   ΔE = +0.79 ± 0.02 eV, activation energy 2.96 ± 0.02 eV
  C=N[C@H](F)[C@@H]1[C@@H]2CN12   ΔE = +0.34 ± 0.02 eV, activation energy 3.03 ± 0.02 eV
  CN1[C@H](F)[C@H]1C1=NC1   ΔE = +0.53 ± 0.02 eV, activation energy 3.10 ± 0.03 eV

C=C/C=C\F.N/C(O)=C\NO
  C[C@H](/C=C\F)[C@H](NO)C(N)=O   ΔE = -1.93 ± 0.03 eV, activation energy 0.90 ± 0.03 eV
  C=CC[C@H](F)[C@H](NO)C(N)=O   ΔE = -2.05 ± 0.03 eV, activation energy 0.99 ± 0.03 eV
  N[C@]1(O)[C@H](NO)CC=C[C@H]1F   ΔE = -1.79 ± 0.03 eV, activation energy 1.30 ± 0.04 eV
  C[C@H](/C=C\F)[C@@H](NO)C(=N)O   ΔE = -1.43 ± 0.03 eV, activation energy 1.31 ± 0.03 eV
  C[C@H](/C=C\F)[C@](N)(O)/C=N/O   ΔE = -1.42 ± 0.03 eV, activation energy 1.31 ± 0.03 eV
  C=C[C@H](CF)[C@H](NO)C(N)=O   ΔE = -1.89 ± 0.03 eV, activation energy 1.37 ± 0.04 eV
  N[C@]1(O)CC=C[C@@H](F)[C@@H]1NO   ΔE = -1.94 ± 0.03 eV, activation energy 1.50 ± 0.03 eV
  N=C[C@](N)(O)[C@@H](/C=C\F)CO   ΔE = -2.37 ± 0.03 eV, activation energy 1.60 ± 0.03 eV
  C=CC[C@H](F)[C@H](NO)C(=N)O   ΔE = -1.34 ± 0.03 eV, activation energy 1.61 ± 0.03 eV

S=C/C=C1/CON1
  S/C=C\C1=NOC1   ΔE = -0.36 ± 0.02 eV, activation energy 0.20 ± 0.02 eV
  OCc1ccsn1   ΔE = -3.24 ± 0.02 eV, activation energy 0.72 ± 0.02 eV

C=C(O)CC=N.OC1(Cl)SS1
  CC(O)(CC=N)OC1(Cl)SS1   ΔE = -0.74 ± 0.03 eV, activation energy 1.16 ± 0.04 eV
  C=C(O)C/C=N/SC(O)(S)Cl   ΔE = -0.51 ± 0.03 eV, activation energy 1.49 ± 0.03 eV
  N=CCC(O)COC1(Cl)SS1   ΔE = -0.46 ± 0.03 eV, activation energy 2.40 ± 0.04 eV

C=NCCC(N)(N)C(=O)C=O
  NC1(C(=O)C=O)CCNCN1   ΔE = -0.53 ± 0.03 eV, activation energy 2.32 ± 0.03 eV
  C=NCCC(N)(N)[C]O.[C-]#[O+]   ΔE = +1.97 ± 0.03 eV, activation energy 2.79 ± 0.03 eV
  CN1CCC(N)(C(=O)C=O)N1   ΔE = +0.51 ± 0.03 eV, activation energy 4.24 ± 0.03 eV

N=C(F)C=O.N=CC#CC=O
  N=CC(=C=C=O)OCC(=N)F   ΔE = -1.15 ± 0.03 eV, activation energy 1.44 ± 0.04 eV

CC1=C(O)[SiH2]SCCC1
  C=CS[SiH2]C(O)C(=C)C   ΔE = +1.12 ± 0.03 eV, activation energy 2.79 ± 0.03 eV
  C=CC/C(C)=C(/O)[SiH2]S   ΔE = +0.68 ± 0.03 eV, activation energy 3.18 ± 0.03 eV
  C/C(CCC=S)=C(\O)[SiH3]   ΔE = +1.79 ± 0.03 eV, activation energy 3.39 ± 0.03 eV
  CCC/C(C)=C(/O)[SiH]=S   ΔE = +0.31 ± 0.03 eV, activation energy 3.55 ± 0.09 eV
  C.O=C=C1CCCS[SiH2]1   ΔE = +0.20 ± 0.03 eV, activation energy 3.67 ± 0.03 eV

CC1=COCN1CBr
  C=[N+](CBr)/C(C)=C\[O-]   ΔE = +0.93 ± 0.02 eV, activation energy 1.35 ± 0.02 eV
  CC1[C]OCN1CBr   ΔE = +1.76 ± 0.02 eV, activation energy 2.59 ± 0.02 eV
  C/C(C=O)=N/CCBr   ΔE = -0.10 ± 0.02 eV, activation energy 3.81 ± 0.03 eV